Addition: 10 computed examples (electronic energies, gas phase; relative to separate molecules; closed-shell steps only)

barrier, reaction energy in kJ/mol
- C=C/C=C/NC(C)=O.[SiH4] → CC(=O)NC/C=C/C[SiH3]: 234 ± 3, -101 ± 3
- C/C=C\S.c1cc[nH]c1 → C[C@H](C=S)[C@@H]1C=CNC1: 130 ± 3, 5 ± 3
- C/C=C\Br.[SiH4] → CCC([SiH3])Br: 225 ± 2, -128 ± 1
- C=C/C=C\O.C=P → C=CC(C=O)CP: 85 ± 2, -119 ± 2
- C=C(C)CF.c1cc[nH]c1 → C=C(CF)CC1C=CNC1: 212 ± 3, 15 ± 3
- C=C(C)C(=O)O.Nc1ccccc1 → CC(C)(C(=O)O)C1C=CC=CC1=N: 167 ± 4, 22 ± 4
- C=C(C)C#CC.Oc1ccccc1 → CC=C=C(C)Cc1cccc(O)c1: 245 ± 2, -91 ± 2
- Br.C=C/C=C\C → C/C=C/C(C)Br: 122 ± 2, -86 ± 2
- C=C/C=C/CCl.Cl → ClC/C=C\CCCl: 137 ± 2, -58 ± 2
- Br.C=C(C)NC(C)=O → CC(=O)NC(C)CBr: 166 ± 2, -83 ± 2